Computed reactions, easiest found (gas phase, no zero-point energy; reactants and products apart; closed-shell steps only)

CC/C(S)=C(\O)Br
1. Br.CCC(S)=C=O; barrier 195 ± 2 kJ/mol, ΔE = 44 ± 2 kJ/mol

---

CSC=O.c1cc[nH]c1
1. CS[C@H](O)[C@H]1C=CN=C1; barrier 180 ± 3 kJ/mol, ΔE = 43 ± 3 kJ/mol
2. CS[C@H](O)[C@@H]1C=CN=C1; barrier 191 ± 3 kJ/mol, ΔE = 42 ± 3 kJ/mol
3. CSC(O)n1cccc1; barrier 213 ± 3 kJ/mol, ΔE = -15 ± 3 kJ/mol
4. CSC(=O)C1C=CCN1; barrier 213 ± 3 kJ/mol, ΔE = -4 ± 3 kJ/mol
5. O=CSCC1C=CCN1; barrier 265 ± 3 kJ/mol, ΔE = 18 ± 3 kJ/mol
6. CSC(O)c1cc[nH]c1; barrier 282 ± 3 kJ/mol, ΔE = -36 ± 3 kJ/mol

---

N#CCC=O.c1ccncc1
1. O=CCC1=N[C@H]2C=C[C@@H]1C=N2; barrier 166 ± 3 kJ/mol, ΔE = 58 ± 3 kJ/mol
2. O=CCC1=N[C@H]2C=C[C@@H]1N=C2; barrier 171 ± 3 kJ/mol, ΔE = 60 ± 3 kJ/mol
3. N#C/C=C/OC1C=CC=NC1; barrier 220 ± 3 kJ/mol, ΔE = 88 ± 3 kJ/mol
4. O=CC=C=NC1C=NC=CC1; barrier 242 ± 3 kJ/mol, ΔE = 131 ± 3 kJ/mol
5. N=C(CC=O)N1C=C=CC=C1; barrier 409 ± 3 kJ/mol, ΔE = 217 ± 3 kJ/mol

---

CNC.O=Cc1ccccc1
1. CN(C)C(O)c1ccccc1; barrier 98 ± 3 kJ/mol, ΔE = -50 ± 3 kJ/mol
2. CN(C)C1(C=O)C=CC=CC1; barrier 280 ± 9 kJ/mol, ΔE = 92 ± 3 kJ/mol

---

CBC.c1ccoc1
1. CB(C)C1CC=CO1; barrier 56 ± 2 kJ/mol, ΔE = -59 ± 2 kJ/mol
2. CB(C)c1ccoc1.[H][H]; barrier 98 ± 2 kJ/mol, ΔE = -19 ± 2 kJ/mol
3. CB(C)C1C=CCO1; barrier 124 ± 2 kJ/mol, ΔE = -44 ± 2 kJ/mol
4. CB[C@H]1C=C[C@@H](C)O1; barrier 194 ± 2 kJ/mol, ΔE = -11 ± 2 kJ/mol
5. C[BH-]1CC2C=CC[O+]12; barrier 222 ± 2 kJ/mol, ΔE = -18 ± 2 kJ/mol

---

COC(=O)C=O
1. COC=O.[C-]#[O+]; barrier 231 ± 1 kJ/mol, ΔE = -14 ± 1 kJ/mol
2. CO[C]O.[C-]#[O+]; barrier 263 ± 1 kJ/mol, ΔE = 168 ± 1 kJ/mol
3. COC1OC1=O; barrier 279 ± 1 kJ/mol, ΔE = 108 ± 1 kJ/mol
4. O[C@H]1O[C@@]12CO2; barrier 358 ± 2 kJ/mol, ΔE = 208 ± 1 kJ/mol
5. O=C1OCC1O; barrier 382 ± 1 kJ/mol, ΔE = 18 ± 1 kJ/mol
6. O=C1COC1=O.[H][H]; barrier 410 ± 2 kJ/mol, ΔE = 134 ± 1 kJ/mol